Isomers, calculated energies in kcal/mol (gas phase, no zero-point energy; best shapes found; from a machine-learned potential)

C=C1CC[C@@H](CC)[C@@H]1Cl  0.0
C=C[C@@]1(C)CCC[C@@H]1Cl  1.5 ± 0.6
C=CC(=C)C(Cl)CCC  15.4 ± 0.6
C=C[C@@]1(C)[C@H](C)C[C@@H]1Cl  17.3 ± 0.6
CCCC(Cl)C1=CCC1  23.2 ± 0.6
C=C[C@]1(C)[C@H](CC)[C@@H]1Cl  24.0 ± 0.6

O=C1CC=CC1=S  0.0
O=C1C=CC=C1S  3.6 ± 0.5
OC1=CC=CC1=S  7.7 ± 0.5
C=C/C=C1/SC1=O  26.1 ± 0.5
O=C1CC=C=C1S  55.2 ± 2.1

C/C=C/C=C(\C#N)CCC  0.0
C/C=C\C=C(\C#N)CCC  2.5 ± 0.7
CCC[C@@]1(C#N)C=C[C@@H]1C  14.4 ± 0.7

NCC/C(F)=N/COCl  0.0
FC1(NCOCl)CCN1  6.8 ± 0.6
NC/C=C(\F)NCOCl  7.9 ± 0.6

C[C@@H]1C[C@H]2C(CO)=CC=C2O1  0.0
C[C@@H]1C[C@@]2(CO)C=CC(=C2)O1  57.3 ± 0.4
C[C@@H]1C[C@]23C=C(C[C@H]2OC3)O1  72.7 ± 0.5

NC1N=CC=N1  0.0
N#C/C=N\CN  7.1 ± 0.4
N#C/C=N/CN  8.2 ± 0.4
N=C=C/N=C/N  19.2 ± 0.4